Calculated reactions and barriers (electronic energies, gas phase; machine-learned potential)

reactant: Cc1[nH+][c-][cH:1][o:2]1
product: CC(NC#[CH:1])=[O:2]
bonds: broken C1–O2
barrier: 9 ± 1 kcal/mol
reaction energy: -18 ± 1 kcal/mol

reactant: Cc1oc[c-:2][nH+:1]1
product: Cc1oc[cH:2][n:1]1
bonds: broken N1–H3; formed C2–H3
barrier: 44 ± 1 kcal/mol
reaction energy: -48 ± 1 kcal/mol

reactant: Cc1o[cH:3][c-:2][nH+:1]1
product: CC(O[C:3]#[CH:2])=[NH:1]
bonds: broken N1–C2, C3–H4; formed C2–H4
barrier: 54 ± 1 kcal/mol
reaction energy: 5 ± 1 kcal/mol

reactant: C[c:1]1oc[c-][nH+:2]1
product: C[CH:1]1OC=C=[N:2]1
bonds: broken N2–H3; formed C1–H3
barrier: 66 ± 1 kcal/mol
reaction energy: 36 ± 2 kcal/mol